Computed reactions and their energies (gas phase, electronic energies; relative to separate molecules; closed-shell steps only; ±0.6 kcal/mol)

Start: C[C@H]1NC(=O)[C@H](F)C1=O
→ C[C@H]1N=C(O)[C@H](F)C1=O: reaction energy 10 kcal/mol  ([1,3] hydrogen shift)
→ CC1[NH2+]C(=O)C(F)=C1[O-]: reaction energy 21 kcal/mol  (hydrogen shift)
→ C/C=[NH+]/C(=O)/C(F)=C/[O-]: reaction energy 41 kcal/mol
→ CC1NC(O)=C(F)C1=O: reaction energy 11 kcal/mol  ([1,3] hydrogen shift)
→ CC1=C(O)C(F)C(=O)N1: reaction energy 7 kcal/mol  ([1,3] hydrogen shift)
→ CC(N=C=O)/C(O)=C/F: reaction energy 14 kcal/mol
→ C=CC(=O)C(F)C(N)=O: reaction energy 8 kcal/mol
→ CC(=N)C(=O)C(F)C=O: reaction energy 25 kcal/mol
Start: CNOC(C)O.CO/C=C(/C)S
→ CNO[C@H](C)O[C@](C)(S)COC: reaction energy -9 kcal/mol  (addition)